Calculated reactions, lowest barriers found (gas phase, electronic energies; relative to separate molecules; products apart, ions in contact; closed-shell steps only)

Reactant: CN=[N+]=[N-].O=[N+]([O-])/C=C/c1ccc(Cl)cc1
Product: CN1N=N[C@@H]2C(Cl)=CC=C(/C=C/[N+](=O)[O-])[C@@H]21
Barrier: 30.4 ± 1.1 kcal/mol
Reaction energy: 3.4 ± 1.1 kcal/mol

Reactant: CN=[N+]=[N-].O=[N+]([O-])/C=C/c1ccc(Cl)cc1
Product: CO[N+](=O)/C=C/c1ccc(Cl)cc1.[N-]=[N+]=[N-]
Barrier: 63.4 ± 2.3 kcal/mol
Reaction energy: 34.0 ± 2.3 kcal/mol


Reactant: C=CC/C=C/[N+](=O)[O-].CN=[N+]=[N-]
Product: C=CC[C@@H]1N=NN(C)[C@H]1[N+](=O)[O-]
Barrier: 16.1 ± 0.8 kcal/mol
Reaction energy: -30.0 ± 0.8 kcal/mol

Reactant: C=CC/C=C/[N+](=O)[O-].CN=[N+]=[N-]
Product: C=CC/C=C/N=O.CN=O.N#N
Barrier: 85.7 ± 0.9 kcal/mol
Reaction energy: -19.4 ± 0.8 kcal/mol


Reactant: CO/C=C/[N+](=O)[O-].COO
Product: COOC(/C=[N+](/[O-])O)OC
Barrier: 20.8 ± 0.7 kcal/mol
Reaction energy: -6.2 ± 0.7 kcal/mol

Reactant: CO/C=C/[N+](=O)[O-].COO
Product: C=O.COC(O)/C=[N+](\[O-])O
Barrier: 50.1 ± 0.9 kcal/mol
Reaction energy: -54.9 ± 0.7 kcal/mol


Reactant: COO.N#CC/C=C/[N+](=O)[O-]
Product: COO/C=C/CC#N.O=NO
Barrier: 54.0 ± 0.8 kcal/mol
Reaction energy: -4.5 ± 0.8 kcal/mol

Reactant: COO.N#CC/C=C/[N+](=O)[O-]
Product: C[O+]([O-])/C=C/CC#N.O=NO
Barrier: 59.7 ± 0.9 kcal/mol
Reaction energy: 40.6 ± 0.8 kcal/mol


Reactant: CN.O=[N+]([O-])/C=C/C1CCC1
Product: C=[NH2+].[O-]N(O)/C=C/C1CCC1
Barrier: 44.4 ± 2.2 kcal/mol
Reaction energy: 42.8 ± 2.1 kcal/mol


Reactant: CC/C=C/[N+](=O)[O-].CN
Product: C=[NH2+].CC/C=C/N([O-])O
Barrier: 46.7 ± 2.1 kcal/mol
Reaction energy: 41.9 ± 2.1 kcal/mol


Reactant: BC.C=C[N+](=O)[O-]
Product: CBC(C)[N+](=O)[O-]
Barrier: -1.7 ± 0.5 kcal/mol
Reaction energy: -39.6 ± 0.5 kcal/mol

Reactant: BC.C=C[N+](=O)[O-]
Product: CBO/[N+]([O-])=C\C
Barrier: 7.3 ± 0.6 kcal/mol
Reaction energy: -53.2 ± 0.5 kcal/mol

Reactant: BC.C=C[N+](=O)[O-]
Product: BC(CC)[N+](=O)[O-]
Barrier: 11.5 ± 0.5 kcal/mol
Reaction energy: -25.8 ± 0.5 kcal/mol

Reactant: BC.C=C[N+](=O)[O-]
Product: BCC(C)[N+](=O)[O-]
Barrier: 19.7 ± 0.5 kcal/mol
Reaction energy: -28.0 ± 0.5 kcal/mol

Reactant: BC.C=C[N+](=O)[O-]
Product: C=CN1OC[BH2-][OH+]1
Barrier: 46.7 ± 2.1 kcal/mol
Reaction energy: -4.8 ± 0.5 kcal/mol


Reactant: BC.O=[N+]([O-])/C=C/Cl
Product: CBC(Cl)C[N+](=O)[O-]
Barrier: 3.6 ± 0.6 kcal/mol
Reaction energy: -39.9 ± 0.6 kcal/mol

Reactant: BC.O=[N+]([O-])/C=C/Cl
Product: CBO/[N+]([O-])=C\CCl
Barrier: 8.3 ± 0.6 kcal/mol
Reaction energy: -54.2 ± 0.6 kcal/mol